Calculated reactions, lowest barriers found (electronic energies, gas phase; relative to separate molecules)

reaction, reaction energy, barrier (kcal/mol)
C=C1B2OC21.Oc1ns[nH]os1>>O=c1so[nH]sn1C[C@H]1B2O[C@H]21,-25 ± 1,31 ± 1
O=C=C1C=NC1(F)Cl>>O=C=C=C/N=C(/F)Cl,-1 ± 1,29 ± 1
O=C=C1C=NC1(F)Cl>>O=C(F)C1=C(Cl)N=C1,11 ± 1,56 ± 1
O=C=C1C=NC1(F)Cl>>O=C1[C@H]2N=C(F)[C@@]12Cl,24 ± 1,64 ± 2
O=C=C1C=NC1(F)Cl>>O=C=C1C(Cl)=NC1F,-3 ± 1,71 ± 1